Calculated start, saddle point and product (electronic energies, gas phase; machine-learned potential, ±2 kJ/mol)

SC#C/C(=C\S)CS → S=CC(=C=CS)CS ([1,5] hydrogen shift)

Reactant (Å):
S 3.539 1.331 0.577
C 1.991 0.694 0.369
C 0.847 0.292 0.307
C -0.485 -0.201 0.234
C -0.812 -1.410 0.735
S 0.238 -2.538 1.531
C -1.519 0.648 -0.449
S -1.235 0.588 -2.251
H 4.101 0.726 -0.478
H -1.832 -1.761 0.652
H 1.348 -1.794 1.412
H -1.434 1.681 -0.119
H -2.515 0.275 -0.222
H -1.976 1.657 -2.562

Transition state (Å), 121 kJ/mol above it:
S 3.452 0.577 1.131
C 1.982 0.108 0.381
C 0.823 0.617 0.144
C -0.482 0.172 0.236
C -0.622 -1.132 0.732
S 0.591 -2.150 1.276
C -1.634 0.838 -0.454
S -1.490 0.552 -2.252
H 4.223 -0.339 0.534
H -1.593 -1.589 0.567
H 1.716 -1.119 0.408
H -1.620 1.908 -0.264
H -2.570 0.420 -0.091
H -2.520 1.325 -2.614

Product (Å), at 13 kJ/mol:
S 3.070 1.137 1.207
C 2.217 0.137 0.026
C 0.925 -0.035 0.069
C -0.381 -0.206 0.133
C -0.976 -1.355 0.829
S -0.184 -2.541 1.596
C -1.326 0.769 -0.518
S -2.043 -0.035 -1.991
H 4.231 0.482 1.120
H -2.065 -1.364 0.807
H 2.800 -0.290 -0.779
H -0.801 1.675 -0.802
H -2.133 1.015 0.170
H -3.076 0.801 -2.137

Bond lengths, start to saddle to product (Å; atoms in order): S6–H11 1.34, 1.76, 4.43; C2–H11 2.77, 1.26, 1.08